Easiest reactions found, calculated (electronic energies, gas phase; relative to separate molecules; from a machine-learned potential, ±0.8 kcal/mol)

C#CC(F)(F)F.c1ccoc1
→ FC(F)(F)C1=C[C@H]2C=C[C@@H]1O2: Ea = 20.6 kcal/mol; reaction energy -20.0 kcal/mol  ([4+2] cycloaddition)
→ FC(F)(F)C#CC1C=CCO1: Ea = 46.0 kcal/mol; reaction energy -4.3 kcal/mol  (addition)
→ FC(F)(F)/C=C\c1ccco1: Ea = 64.2 kcal/mol; reaction energy -48.1 kcal/mol  (addition)
→ FC(F)(F)/C=C\c1ccoc1: Ea = 65.9 kcal/mol; reaction energy -46.5 kcal/mol  (addition)

* * *

C#CP(C)C.c1ccoc1
→ CP(C)C1=C[C@H]2C=C[C@@H]1O2: Ea = 25.8 kcal/mol; reaction energy -11.3 kcal/mol  ([4+2] cycloaddition)
→ C#CP(C)CC1C=CCO1: Ea = 65.7 kcal/mol; reaction energy -2.7 kcal/mol  (addition)
→ CP(C)#CCc1ccco1: Ea = 70.9 kcal/mol; reaction energy 12.8 kcal/mol  (addition)
→ C=C(c1ccco1)P(C)C: Ea = 78.1 kcal/mol; reaction energy -39.5 kcal/mol  (addition)